Easiest reactions found, calculated (gas phase, no zero-point energy; products apart)

reaction, reaction energy, barrier (kJ/mol)
CC12C=C(CC1)OC2 -> C[C@@]12CC[C@@H]1[C]OC2 | -81 ± 8 | 69 ± 8
CC12C=C(CC1)OC2 -> CC12[CH-][O+]=C(CC1)C2 | -14 ± 8 | 163 ± 8
C=CN(C)N(S)SN -> C/C=N\C.NSN=S | -20 ± 2 | 135 ± 2
C=CN(C)N(S)SN -> C=CNC.NSN=S | -16 ± 2 | 138 ± 2